Loss of hydrogen: 10 computed examples (gas phase, electronic energies; products apart, ions in contact; closed-shell steps only)

barrier, reaction energy in kJ/mol
N#Cc1ccc(CS(=O)[O-])cc1>>N#Cc1ccc2c(c1)OS(=O)[CH-]2.[H][H]  364 ± 4  +172 ± 4
CCC(=S)BO>>OB1CCC1=S.[H][H]  279 ± 2  +155 ± 2
C[C@@H](O)[C@H](F)CO>>CC(=O)C(F)CO.[H][H]  382 ± 2  +99 ± 2
NC(=S)CCCO>>NC(=S)CCC=O.[H][H]  389 ± 2  +99 ± 2
C[BH2-]C(C)C#[O+]>>CBC(C)=C=O.[H][H]  100 ± 2  -18 ± 2
CN(C)C(O)CO>>CN(C)C(O)C=O.[H][H]  398 ± 2  +105 ± 2
ClC1C=NCO1>>Clc1cnco1.[H][H]  259 ± 2  +87 ± 2
OC1=C(O)SCO1>>O=C1OCSC1=O.[H][H]  249 ± 2  -27 ± 2
CSC1=[NH+][SiH-]OC=N1>>C/[S+]=c1\nco[si-]n1.[H][H]  192 ± 2  +48 ± 2
CCC1=NCCN1>>CCC1=NCC=N1.[H][H]  419 ± 2  +118 ± 2